Calculated barriers (gas phase, no zero-point energy; closed-shell steps only)

**CN(C#[NH+])[N+](=O)[O-]**

| product | barrier (kcal/mol) | kind |
|---|---|---|
| CN(C#N)[N+](=O)O | 43.4 ± 0.5 | [1,5] hydrogen shift |
| CNC#N.O=[N+]=O | 79.6 ± 0.5 |  |
| [NH2+]=C1CN1[N+](=O)[O-] | 94.9 ± 0.5 |  |

**CC/C=C/C#CN**

| product | barrier (kcal/mol) | kind |
|---|---|---|
| CC/C=C/C=C=N | 71.3 ± 0.5 |  |
| C[C@H]1C[C@@H]1C#CN | 71.7 ± 2.1 |  |
| NC=C=CC1CC1 | 79.2 ± 0.5 |  |

**CC1CNC=NO1**

| product | barrier (kcal/mol) | kind |
|---|---|---|
| CC(=O)CNC=N | 58.0 ± 2.1 |  |
| C=CCN/C=N\O | 67.9 ± 0.5 |  |
| C=CC.N=CN=O | 69.4 ± 0.6 | retro-[4+2] cycloaddition |
| C=CCNCN=O | 70.0 ± 0.5 |  |

**C=C1C[C@H]2C[C@@]12N**

| product | barrier (kcal/mol) | kind |
|---|---|---|
| C=C=C(N)CC=C | 32.1 ± 0.5 |  |
| C[C@]12C[C@H]1CC2=N | 51.6 ± 0.5 |  |
| C=C1CCCC1=N | 65.0 ± 2.1 |  |
| C=CCC1CC1=N | 99.0 ± 0.5 |  |

**C=C1CCC1(O)Br**

| product | barrier (kcal/mol) | kind |
|---|---|---|
| Br.C=C1CCC1=O | 27.1 ± 0.5 | loss of hydrogen bromide |
| OC1=C(CBr)CC1 | 35.5 ± 0.5 | [1,3] shift of a group |
| CC1(Br)CCC1=O | 61.4 ± 0.5 |  |
| C=CCCC(=O)Br | 74.4 ± 0.5 |  |
| C=C(CC)C(=O)Br | 74.9 ± 0.5 |  |

**C[SiH2][C@]12CSCC1=C(C)[C@@H]2C**

| product | barrier (kcal/mol) | kind |
|---|---|---|
| C/C=C(\C)C1=C([SiH2]C)CSC1 | 22.9 ± 0.8 | ring opening |
| C/C=C(/C)C1=C([SiH2]C)CSC1 | 54.6 ± 2.3 | ring opening |